Calculated barriers (gas phase, no zero-point energy; relative to separate molecules; closed-shell steps only; machine-learned potential)

Reactant: C/C=C(/C)PN.CC1=NCPN1
Product: C/C=C(/C)P(N)N1CPNC1C
Barrier: 208 ± 4 kJ/mol


Reactant: C#CC=C=NC.CSC=C=S
Product: C[N+]#CC=C=C/C([S-])=C/SC
Barrier: 65 ± 3 kJ/mol

Reactant: C#CC=C=NC.CSC=C=S
Product: CN=C=C/C=C/SC#CSC
Barrier: 107 ± 3 kJ/mol


Reactant: OCC[C@H]1CC[C@H](CO)C1
Product: C=C1CCC(CCO)C1.O
Barrier: 305 ± 2 kJ/mol

Reactant: OCC[C@H]1CC[C@H](CO)C1
Product: C=O.C[C@H]1CC[C@H](CO)C1
Barrier: 389 ± 2 kJ/mol